Computed reactions, easiest found (gas phase, electronic energies; relative to the pair in contact; products in contact; ±0.6 kcal/mol)

Reactions of FC(F)C1=[C-]C1.O
→ F.[O-]C1C/C1=C\F: barrier 21 kcal/mol   reaction energy -30 kcal/mol


Reactions of CC#CC1=[NH+]C=CC1.O
→ C/C(O)=C\C1=[NH+]C=CC1: barrier 43 kcal/mol   reaction energy -32 kcal/mol


Reactions of C=[N+]([O-])[O-].O=S(=O)(Cl)Cc1ccco1
→ O=S([O-])(Cl)=Cc1ccco1.[CH2-][N+](=O)O: barrier 7 kcal/mol   reaction energy 4 kcal/mol
→ O=[N+]([O-])CS(=O)(=O)Cc1ccco1.[Cl-]: barrier 29 kcal/mol   reaction energy -30 kcal/mol


Reactions of CC(=O)[O-].[N-]=[N+]=NCN
→ C=N.CC(=O)O.[N-]=[N+]=[N-]: barrier 10 kcal/mol   reaction energy 7 kcal/mol
→ CC(=O)OCN=[N+]=[N-].[NH2-]: barrier 71 kcal/mol   reaction energy 58 kcal/mol